Calculated relative energies of isomers, kcal/mol (gas phase, no zero-point energy; best shapes found; ±0.5 kcal/mol)

isomer,energy
CC(=O)Oc1cccc([O-])c1,0.0
CC(=O)Oc1[c-]c(O)ccc1,31.8
CC(=O)Oc1cc[c-]c(O)c1,39.1
CC(=O)Oc1[c-]ccc(O)c1,44.8
CC(=O)OC1=CC(=O)C[C-]=C1,56.4

---

isomer,energy
CC(N=O)ON=O,0.0
CC(N=O)[N+](=O)[O-],3.0
C/C=N/OON=O,38.9
C/C(N=O)=N/OO,40.5

---

isomer,energy
CC1=CC(C)OP1C,0.0
C=C/C=C(/C)P(C)O,10.3
C/P=C(/C)CC(C)=O,18.6
C[C@H]1OP2[C@H]1C2(C)C,21.0
C/P=C(C)\C=C(\C)O,25.4

---

isomer,energy
C#CC(=C)C(=O)N=C=C,0.0
C#C/N=C(\O)C(=C)C#C,11.8
C#CN1C=C2CC2=C1O,51.2
C#CN1C=C=C2CC21O,82.4

---

isomer,energy
C[C@H]1OCC[C@](C)(F)O1,0.0
C=C[C@](C)(F)O[C@@H](C)O,15.7
C/C(F)=C/COC(C)O,22.7
C=COC(C)(F)CCO,23.1
C=C(F)CCOC(C)O,23.9
C/C(F)=C\COC(C)O,24.4

---

isomer,energy
C[C@H]1C(=O)O[C@@H](C)C1=O,0.0
C=CC(=O)CC(=O)OC,20.4
COC1=CC(=O)C(C)O1,21.5
COC(C)C(=O)C=C=O,34.4
COc1cc(O)c(C)o1,36.6
CCOC(=C=C=O)OC,53.2
COC1=C=C(O)C(C)O1,66.8